Computed reactant, transition state and product (gas phase, no zero-point energy; ±0.03 eV)

CC1=C=NC(=O)C(C)B1 → C/C(=[BH-]/C(C)C#[O+])C#N (ring opening)

Start (Å)
C 0.63 1.46 -2.46
C 0.64 0.45 -1.36
C 0.50 -0.87 -1.37
N 0.32 -1.98 -0.88
C -0.45 -1.85 0.37
O -1.26 -2.64 0.72
C 0.06 -0.61 1.10
C -0.76 -0.33 2.35
B 0.32 0.63 0.13
H 0.40 2.44 -2.06
H -0.11 1.22 -3.23
H 1.61 1.52 -2.94
H 1.08 -0.92 1.39
H -0.30 0.46 2.94
H -1.77 -0.01 2.09
H -0.85 -1.22 2.97
H 0.17 1.74 0.53

Saddle point (Å), 0.40 eV above the start
C 0.57 1.34 -2.47
C 0.50 0.42 -1.28
C 0.68 -0.96 -1.36
N 0.73 -2.10 -1.05
C -0.66 -1.63 0.45
O -1.61 -2.22 0.28
C 0.08 -0.59 1.15
C -0.59 -0.31 2.50
B 0.13 0.69 0.11
H 0.33 2.35 -2.16
H -0.13 1.05 -3.25
H 1.57 1.35 -2.91
H 1.10 -0.96 1.26
H -0.03 0.47 3.00
H -1.61 0.05 2.35
H -0.62 -1.19 3.14
H -0.21 1.74 0.56

Product (Å), +0.25 eV from the start
C 0.58 1.22 -2.44
C 0.46 0.30 -1.25
C 0.87 -1.05 -1.42
N 1.15 -2.19 -1.43
C -1.00 -1.41 0.58
O -1.84 -2.00 0.10
C -0.05 -0.60 1.21
C -0.46 -0.17 2.62
B -0.06 0.63 0.06
H 0.25 2.22 -2.16
H -0.03 0.88 -3.27
H 1.61 1.28 -2.79
H 0.91 -1.12 1.15
H 0.26 0.58 2.95
H -1.44 0.28 2.62
H -0.45 -1.01 3.32
H -0.55 1.65 0.44

Changing bonds at start, saddle and product (Å; atoms numbered as listed): N4-C5 1.48, 2.09, 3.05


C=CC#CCOCCC → C=C=CC=C.CCC=O

Start (Å)
C -2.31 -1.07 -2.89
C -1.93 0.22 -2.84
C -1.36 0.83 -1.68
C -0.89 1.38 -0.72
C -0.29 2.03 0.45
O -0.43 1.30 1.65
C 0.10 -0.02 1.60
C 1.60 -0.08 1.40
C 2.10 -1.52 1.51
H -2.73 -1.47 -3.80
H -2.20 -1.72 -2.04
H -2.04 0.85 -3.71
H -0.78 2.98 0.63
H 0.77 2.24 0.24
H -0.17 -0.46 2.56
H -0.41 -0.59 0.81
H 1.86 0.31 0.41
H 2.08 0.55 2.14
H 3.17 -1.58 1.34
H 1.61 -2.16 0.77
H 1.89 -1.93 2.50

Saddle point (Å), 1.94 eV above the start
C -1.54 -1.62 -1.71
C -1.40 -0.31 -1.94
C -0.99 0.65 -0.94
C -0.87 1.91 -0.76
C -0.42 2.66 0.32
O -0.18 1.56 1.66
C 0.04 0.31 1.39
C 1.45 -0.12 1.07
C 1.54 -1.56 0.59
H -1.85 -2.29 -2.50
H -1.34 -2.05 -0.74
H -1.61 0.10 -2.92
H -1.13 3.30 0.82
H 0.57 3.11 0.23
H -0.59 -0.40 1.93
H -0.61 0.11 0.15
H 1.85 0.56 0.32
H 2.05 0.02 1.97
H 2.57 -1.87 0.45
H 1.02 -1.69 -0.37
H 1.09 -2.25 1.31

Product (Å), -0.09 eV from the start
C -1.84 -2.53 -1.06
C -1.47 -1.24 -1.10
C -2.02 -0.22 -0.21
C -1.67 1.04 -0.25
C -1.33 2.30 -0.29
O 0.63 1.68 2.29
C 1.07 0.64 1.85
C 2.28 0.53 0.97
C 1.96 -0.20 -0.33
H -1.42 -3.25 -1.74
H -2.58 -2.88 -0.35
H -0.73 -0.91 -1.82
H -1.85 3.00 -0.93
H -0.52 2.68 0.34
H 0.57 -0.32 2.09
H -2.76 -0.54 0.51
H 2.67 1.53 0.79
H 3.04 -0.04 1.53
H 2.85 -0.33 -0.93
H 1.22 0.36 -0.90
H 1.54 -1.19 -0.13

Bond lengths, start to saddle to product (Å; atoms in order): C5-O6 1.41, 1.75, 3.29; C7-H16 1.10, 1.42, 4.23; C3-H16 3.03, 1.27, 1.08


CO[C@]1(N)C=C(N)O[C@@H]1C → CC1OC(N)=CC1=N.CO (loss of methanol)

Start (Å)
C -1.19 1.69 -0.35
O 0.13 1.67 0.15
C 0.86 0.44 0.01
N 2.24 0.75 0.29
C 0.64 -0.23 -1.31
C -0.18 -1.27 -1.11
N -0.72 -2.19 -1.98
O -0.53 -1.49 0.18
C 0.36 -0.67 0.97
C -0.32 -0.22 2.23
H -1.79 0.85 0.01
H -1.64 2.62 -0.00
H -1.21 1.67 -1.44
H 2.62 1.29 -0.47
H 2.27 1.35 1.11
H 1.01 0.11 -2.26
H -1.53 -2.66 -1.61
H -0.85 -1.86 -2.92
H 1.23 -1.28 1.20
H -0.64 -1.09 2.81
H 0.37 0.35 2.84
H -1.19 0.40 2.03

Saddle point (Å), 1.71 eV above the start
C -0.95 2.22 -1.08
O 0.06 1.97 -0.19
C 1.14 -0.13 0.11
N 2.11 0.78 0.27
C 0.60 -0.60 -1.08
C -0.28 -1.60 -0.74
N -1.05 -2.38 -1.51
O -0.33 -1.87 0.57
C 0.58 -0.96 1.23
C -0.18 -0.14 2.25
H -1.31 1.29 -1.58
H -1.85 2.67 -0.61
H -0.66 2.90 -1.89
H 1.69 1.63 -0.19
H 2.31 0.97 1.24
H 0.76 -0.21 -2.07
H -1.77 -2.91 -1.06
H -1.22 -2.08 -2.45
H 1.35 -1.57 1.69
H -0.69 -0.79 2.95
H 0.52 0.49 2.80
H -0.88 0.52 1.74

Product (Å), -0.10 eV from the start
C 0.56 2.98 -2.21
O 0.78 3.35 -0.87
C 0.52 -0.15 0.45
N 1.17 0.94 0.64
C -0.23 -0.54 -0.70
C -0.74 -1.77 -0.45
N -1.47 -2.61 -1.23
O -0.44 -2.28 0.76
C 0.37 -1.30 1.44
C -0.30 -0.90 2.73
H -0.33 2.35 -2.33
H 0.41 3.88 -2.79
H 1.42 2.44 -2.64
H 0.95 2.54 -0.36
H 1.61 0.96 1.55
H -0.36 0.03 -1.60
H -1.97 -3.34 -0.75
H -1.95 -2.20 -2.01
H 1.34 -1.77 1.63
H -0.43 -1.77 3.38
H 0.30 -0.16 3.25
H -1.28 -0.46 2.52

Bond lengths, start to saddle to product (Å; atoms in order): O2-C3 1.44, 2.38, 3.76; N4-H14 1.01, 1.06, 1.90; O2-H14 2.59, 1.67, 0.97